Calculated barriers (electronic energies, gas phase; relative to separate molecules; closed-shell steps only)

Reactant: [BH2-]1OC=[NH+]C12CN=N2
Product: C=C1[BH2-]OC=[NH+]1.N#N
Barrier: 28.8 ± 2.1 kcal/mol

Reactant: [BH2-]1OC=[NH+]C12CN=N2
Product: C=N/N=C1\[BH2-]OC=[NH+]1
Barrier: 29.1 ± 0.6 kcal/mol

Reactant: [BH2-]1OC=[NH+]C12CN=N2
Product: C=N/N=C1/[BH2-]OC=[NH+]1
Barrier: 39.1 ± 0.6 kcal/mol

Reactant: [BH2-]1OC=[NH+]C12CN=N2
Product: B1OCNC12CN=N2
Barrier: 44.7 ± 0.6 kcal/mol


Reactant: CCC1C=C(NN)CN1N=S
Product: CCC1=NCC(NN)=C1.N=S
Barrier: 53.5 ± 0.8 kcal/mol

Reactant: CCC1C=C(NN)CN1N=S
Product: C/C=C/C=C(\C/N=N\S)NN
Barrier: 59.5 ± 0.8 kcal/mol

Reactant: CCC1C=C(NN)CN1N=S
Product: CCC1C/C(=N/N)CN1N=S
Barrier: 68.1 ± 0.8 kcal/mol

Reactant: CCC1C=C(NN)CN1N=S
Product: C=C.NNC1C=CN(N=S)C1
Barrier: 70.0 ± 0.8 kcal/mol


Reactant: NC(C=C=CO)CS
Product: C#CCO.N=CCS
Barrier: 53.7 ± 0.6 kcal/mol

Reactant: NC(C=C=CO)CS
Product: [H][H].[NH2+]=C(C=C=CO)C[S-]
Barrier: 57.8 ± 0.6 kcal/mol

Reactant: NC(C=C=CO)CS
Product: CS.N=CC=C=CO
Barrier: 100.2 ± 0.6 kcal/mol


Reactant: C=C(C)C(O)C(=O)C#CN
Product: C=C(C)C=O.NC=C=C=O
Barrier: 40.1 ± 0.7 kcal/mol

Reactant: C=C(C)C(O)C(=O)C#CN
Product: C=C(C)C(O)C(O)=C=C=N
Barrier: 47.6 ± 0.7 kcal/mol


Reactant: CCON1CPC1
Product: CCOCN1CP1
Barrier: 52.1 ± 0.7 kcal/mol

Reactant: CCON1CPC1
Product: C=NCPOCC
Barrier: 56.1 ± 2.1 kcal/mol


Reactant: FP12=C(C=S)C13CC32
Product: C=C1C=P(F)=C1C=S
Barrier: 13.2 ± 0.6 kcal/mol


Reactant: CNC1=C(N)[C@@H](S)[C@@H]1O
Product: CNC(=C\O)/C(N)=C/S
Barrier: 23.4 ± 0.6 kcal/mol

Reactant: CNC1=C(N)[C@@H](S)[C@@H]1O
Product: CNC(=C/O)/C(N)=C\S
Barrier: 46.1 ± 0.7 kcal/mol

Reactant: CNC1=C(N)[C@@H](S)[C@@H]1O
Product: CNC1=C(N)C=C1O.S
Barrier: 64.8 ± 0.7 kcal/mol

Reactant: CNC1=C(N)[C@@H](S)[C@@H]1O
Product: CN/C=C(\N)C(S)C=O
Barrier: 65.5 ± 0.6 kcal/mol

Reactant: CNC1=C(N)[C@@H](S)[C@@H]1O
Product: CNC1=C(N)C(S)=C1.O
Barrier: 69.8 ± 0.7 kcal/mol


Reactant: CC/C(O)=N\C.CN=C=C=NC
Product: CCC(=O)N(C)C(/C=N/C)=N\C
Barrier: 18.5 ± 0.9 kcal/mol